Loss of ketene, calculated barrier and reaction energy (electronic energies, gas phase; products apart; closed-shell steps only; machine-learned potential, ±0.03 eV)

(barrier, reaction energy; eV)
- C=COC(C=S)C(=C)O → C/C(O)=C/C=S.C=C=O: 1.87, -0.69
- C=C(O)OC(C)Cl → C=C=O.CC(O)Cl: 2.05, 0.49
- C=C(O)CC#CSCBr → C=C=CSCBr.C=C=O: 2.18, 0.69
- C=NC(C)/C=C(\C)SC(C)=O → C=C=O.C=NC(C)CC(C)=S: 2.76, 1.28
- CC(=O)C/C=C(\C)[SiH](C)Cl → C=C=O.C=C[C@@H](C)[Si@H](C)Cl: 3.05, 1.30
- C=C(O)/C(N)=C(\C)F → C/C(F)=C/N.C=C=O: 4.38, 0.84
- C=C(O)C(=O)CNO → C=C=O.O=CCNO: 4.65, 1.14